Isomers by computed energy, kJ/mol (gas phase, no zero-point energy; best shapes found; from a machine-learned potential, ±3 kJ/mol)

C[C@@H]1C[C@@](Cl)(CCl)CO1 < CC1(C)OCC1(Cl)CCl < CC(C)OC/C(Cl)=C/Cl < CC(C)OC1[C@@H](Cl)[C@@H]1Cl
0, 64, 83, 125

N[C@@H]1OCC[C@H](O)O1 < N=COCCC(O)O < NC(O)OCCC=O < N=COC(O)CCO
0, 12, 29, 40

C#CC(O[SiH2]N)SC < C#CC(ON[SiH3])SC < C#C[C-](O[NH2+][SiH3])SC
0, 333, 563

O=C1C[C@@H]2CC[C@@]1(S)C2 < C=C1O[C@@H]2CC[C@@]1(S)C2 < C=C1OC(CC)CC1=S < C=C1OC(C)CCC1=S ≈ C=C(O)C1(S)CC=CC1 < CC1=[O+][C@@H]2CC[C@@]1([S-])C2
0, 76, 97, 106, 106, 192